Loss of ethylene: 6 computed examples (gas phase, no zero-point energy; products apart; closed-shell steps only; machine-learned potential, ±0.7 kcal/mol)

(reaction energy; kcal/mol)
CCN(CN)C(=O)Cl → C=C.NCNC(=O)Cl: 21
CCC/C(O)=N\O → C=C.C=C(O)NO: 44
CCN(C)/C(F)=C(/N)C=O → C/N=C(\F)C(N)C=O.C=C: 22
C=C(CC)/N=C(\N)CC → C=C.C=C=NC(N)CC: 46
C=C[C@@]1(S)C[C@@H](CN)CN1 → C=C.NCC1CN=C(S)C1: 12
CCCC(CC)(C[SiH3])[SiH2]S → C=C.CCC(C)(C[SiH3])[SiH2]S: 24